Calculated reactions (gas phase, electronic energies; relative to separate molecules; from a machine-learned potential, ±0.9 kcal/mol)

C=P.CC(=O)OC(=O)C[Si](C)(C)C
- C=POC(C[Si](C)(C)C)OC(C)=O: Ea = 49.4 kcal/mol  (addition)
- C=POC(C)=O.C[Si](C)(C)CC=O: Ea = 51.7 kcal/mol
- C=PC(=O)C[Si](C)(C)C.CC(=O)O: Ea = 52.7 kcal/mol
- C=PC(C)=O.C[Si](C)(C)CC(=O)O: Ea = 59.3 kcal/mol
- CPC(C(=O)OC(C)=O)[Si](C)(C)C: Ea = 61.9 kcal/mol  (addition)
- C=PCC(OC(C)=O)O[Si](C)(C)C: Ea = 78.2 kcal/mol

C=P.CC(=O)OC(=O)CC1CCC1
- C=C(OPC)OC(=O)CC1CCC1: Ea = 28.9 kcal/mol  (addition)
- C=PC(C)(O)OC(=O)CC1CCC1: Ea = 41.3 kcal/mol  (addition)
- C=POC(C)OC(=O)CC1CCC1: Ea = 46.2 kcal/mol  (addition)

C=CCCC(=O)OC(C)=O.C=P
- CPC/C=C/CC(=O)OC(C)=O: Ea = 19.1 kcal/mol  (addition)
- C=CCCC(OP=C)OC(C)=O: Ea = 45.4 kcal/mol  (addition)
- C=CCCC(=O)OC=O.C=PC: Ea = 86.0 kcal/mol

C=P.CC(=O)OC(=O)CB(O)O
- CPO/C(=C\B(O)O)OC(C)=O: Ea = 27.3 kcal/mol  (addition)
- CC(=O)CPOC(=O)CB(O)O: Ea = 28.1 kcal/mol
- C=C(OPC)OC(=O)CB(O)O: Ea = 31.7 kcal/mol  (addition)
- CPOB(O)CC(=O)OC(C)=O: Ea = 33.3 kcal/mol  (addition)
- CC(=O)OCPC(=O)CB(O)O: Ea = 45.2 kcal/mol
- CC(=O)OC(=O)CB(O)OCP: Ea = 47.8 kcal/mol  (addition)

C=P.CCC(=O)OC(C)=O
- C/C=C(/OPC)OC(C)=O: Ea = 28.2 kcal/mol  (addition)
- C=C(OPC)OC(=O)CC: Ea = 29.5 kcal/mol  (addition)
- CCC(=O)CPOC(C)=O: Ea = 36.3 kcal/mol
- CCC(=O)OPCC(C)=O: Ea = 37.1 kcal/mol
- C/C=C(\OCP)OC(C)=O: Ea = 37.2 kcal/mol  (addition)
- C=C(OCP)OC(=O)CC: Ea = 39.7 kcal/mol  (addition)
- C=POC(CC)OC(C)=O: Ea = 48.2 kcal/mol  (addition)

C=P.CC(=O)OC(=O)COC(F)(F)F
- CC(=O)CPOC(=O)COC(F)(F)F: Ea = 27.8 kcal/mol
- C=C(OPC)OC(=O)COC(F)(F)F: Ea = 29.1 kcal/mol  (addition)
- CC(=O)O/C(=C/OC(F)(F)F)OCP: Ea = 39.0 kcal/mol  (addition)
- C=POC(=O)COC(F)(F)F.CC=O: Ea = 48.4 kcal/mol
- C=POC(C)=O.O=CCOC(F)(F)F: Ea = 51.4 kcal/mol
- CPCC(=O)OC(=O)COC(F)(F)F: Ea = 64.9 kcal/mol  (addition)

C=P.CC(=O)OC(=O)CC1CC1
- C=C(OPC)OC(=O)CC1CC1: Ea = 28.0 kcal/mol  (addition)
- CC(=O)O/C(=C\C1CC1)OCP: Ea = 38.0 kcal/mol  (addition)
- C=PC(O)(CC1CC1)OC(C)=O: Ea = 45.2 kcal/mol  (addition)
- C=POC(C)=O.O=CCC1CC1: Ea = 47.0 kcal/mol
- C=POC(C)OC(=O)CC1CC1: Ea = 47.8 kcal/mol  (addition)
- CPC(C(=O)OC(C)=O)C1CC1: Ea = 66.2 kcal/mol  (addition)

C=P.CC(=O)CCC(=O)OC(C)=O
- CC(=O)CCC(=O)OPCC(C)=O: Ea = 27.0 kcal/mol
- C=C(OCP)OC(=O)CCC(C)=O: Ea = 40.5 kcal/mol  (addition)
- C=PC.CC(=O)CCC(=O)OC=O: Ea = 84.8 kcal/mol